Computed reactions, easiest found (gas phase, electronic energies; products apart; ±0.8 kcal/mol)

product, barrier, reaction energy (kcal/mol)

**B/C=C(/N=C)OOC**
BCC(=O)N=C.C=O	13	-55


**NC#CC1(C(F)=S)CCOC1**
N=C=C1[C@]2(CCOC2)[C@]1(F)S	38	13
NC1=C=C2COCCC2(F)S1	55	0
F.N=C=C1C(=S)C12CCOC2	62	23
N=C=CC1(C(F)=S)CCOC1	75	-12
C=CC(C#CN)(CO)C(F)=S	85	11